Calculated relative energies of isomers, kcal/mol (electronic energies, gas phase; best shapes found; from a machine-learned potential)

CC1(SC=S)NCNC1=O < C=NC(C)(SC=S)C(N)=O < CC1(SC=S)NCN=C1O < C[C@]12NCN(C1=O)[C@@H](S)S2 < C[C@]12NCN=C1O[C@@H](S)S2 < CC1(SC=S)[NH2+]CN=C1[O-]
0, 12 ± 1, 13 ± 1, 19 ± 1, 20 ± 1, 35 ± 1

C/C=N/C(=S)SC(C)CC < C/C=N/C(=S)C(C)(S)CC < C/C=N/[C@]1(S)S[C@]1(C)CC < C/C=C(/C)S/C(S)=N\CC < C=CN[C@]1(S)S[C@]1(C)CC < C=C(CC)C(S)(S)/N=C/C ≈ C/C=C(/C)C(S)(S)/N=C/C
0, 2 ± 1, 6 ± 1, 8 ± 1, 14 ± 1, 17 ± 1, 17 ± 1

CCCC(=O)C(C)(O)O < CC/C=C(\O)C(C)(O)O < CCC[C@]1(O)O[C@]1(C)O
0, 10 ± 1, 20 ± 1

BC#CC1(F)CCCC1=O < BC=C=C(F)CCC=C=O < B=C=C=C(F)CCCC=O < [BH2-]=C=C=C(F)CCCC#[O+]
0, 26 ± 1, 43 ± 1, 59 ± 2

N/C=N/N=C(\F)C1=CCO1 < N/C=N/N1C(F)=C2OCC21 < N=CNN1C(F)=C2OCC21
0, 54 ± 1, 59 ± 1

Cc1ncoc(=O)c1CCl < C=C1C(=O)OC(Cl)N=C1C < CC1=NCOC(=O)/C1=C\Cl < C=C1N=COC(O)=C1CCl < CC1=N[C@H]2OC(=O)[C@@]12CCl
0, 12 ± 1, 17 ± 1, 24 ± 1, 39 ± 1